Computed reactant, transition state and product (gas phase, no zero-point energy; from a machine-learned potential, ±0.6 kcal/mol)

O=C=C1COC1=S → C=C=C=O.O=C=S (retro-[2+2] cycloaddition)

Reactant (Å):
O -2.20 0.87 -1.65
C -1.33 0.51 -0.98
C -0.34 0.09 -0.23
C 0.65 0.65 0.76
O 1.18 -0.71 0.89
C 0.27 -1.22 -0.01
S 0.10 -2.73 -0.52
H 0.25 0.99 1.71
H 1.40 1.32 0.36

Transition state (Å), 36.3 kcal/mol above it:
O -2.44 0.45 -1.19
C -1.40 0.35 -0.73
C -0.16 0.15 -0.26
C 0.59 0.98 0.59
O 1.14 -1.05 1.03
C 0.40 -1.22 -0.01
S 0.07 -2.61 -0.80
H 0.13 1.77 1.19
H 1.66 0.96 0.52

Product (Å), at -6.5 kcal/mol:
O -2.65 0.25 -1.01
C -1.66 0.56 -0.47
C -0.54 0.62 0.20
C 0.43 1.44 0.58
O 1.72 -1.67 0.69
C 0.99 -2.16 -0.07
S 0.02 -2.83 -1.09
H 0.42 2.50 0.35
H 1.27 1.07 1.15

Changing bonds at start, saddle and product (Å; atoms numbered as listed): C3–C6 1.46, 1.51, 3.18; C4–O5 1.46, 2.15, 3.37


CC(C)C(C)(O)CCN → C=CC(C)(O)C(C)C.N (loss of ammonia)

Reactant (Å):
C -0.14 -2.25 -0.48
C -0.79 -1.25 0.47
C -2.30 -1.49 0.52
C -0.44 0.23 0.16
C -1.01 0.69 -1.17
O -1.07 1.06 1.14
C 1.07 0.43 0.23
C 1.54 1.87 0.09
N 2.97 1.95 0.41
H -0.46 -2.07 -1.50
H 0.94 -2.22 -0.44
H -0.46 -3.26 -0.21
H -0.39 -1.43 1.48
H -2.80 -0.72 1.11
H -2.73 -1.49 -0.48
H -2.50 -2.46 0.97
H -0.52 0.18 -2.00
H -2.08 0.50 -1.22
H -0.86 1.76 -1.28
H -0.74 0.79 2.00
H 1.43 0.05 1.19
H 1.56 -0.17 -0.54
H 1.00 2.50 0.79
H 1.31 2.24 -0.92
H 3.28 2.91 0.37
H 3.50 1.43 -0.28

Transition state (Å), 68.1 kcal/mol above it:
C -0.27 -2.31 -0.50
C -0.80 -1.24 0.45
C -2.30 -1.40 0.63
C -0.40 0.20 0.06
C -1.20 0.70 -1.14
O -0.80 1.08 1.13
C 1.10 0.31 -0.13
C 1.61 1.71 -0.34
N 2.67 1.79 0.79
H -0.62 -2.13 -1.52
H 0.82 -2.34 -0.52
H -0.63 -3.29 -0.20
H -0.31 -1.40 1.42
H -2.72 -0.59 1.23
H -2.81 -1.42 -0.33
H -2.52 -2.35 1.13
H -1.01 0.07 -2.01
H -2.27 0.72 -0.94
H -0.89 1.72 -1.39
H -0.26 0.82 1.88
H 2.25 0.77 1.10
H 1.47 -0.37 -0.89
H 0.87 2.47 -0.12
H 2.12 1.93 -1.27
H 2.57 2.57 1.43
H 3.62 1.74 0.45

Product (Å), at 7.6 kcal/mol:
C -0.17 -2.10 -1.07
C -0.56 -1.01 -0.07
C -2.04 -1.12 0.25
C -0.17 0.42 -0.51
C -1.00 0.91 -1.70
O -0.45 1.32 0.54
C 1.29 0.48 -0.90
C 2.18 1.33 -0.38
N 0.98 0.91 3.05
H -0.63 -1.92 -2.05
H 0.91 -2.18 -1.21
H -0.53 -3.07 -0.72
H 0.01 -1.19 0.85
H -2.37 -0.30 0.89
H -2.64 -1.10 -0.66
H -2.25 -2.06 0.77
H -0.85 0.29 -2.58
H -2.05 0.92 -1.43
H -0.70 1.93 -1.94
H -0.05 0.98 1.36
H 1.06 0.28 3.84
H 1.61 -0.19 -1.68
H 1.88 2.05 0.37
H 3.20 1.35 -0.72
H 0.70 1.81 3.43
H 1.91 1.03 2.67

Bond lengths, start to saddle to product (Å; atoms in order): C7–H21 1.09, 1.75, 4.75; C8–N9 1.46, 1.54, 3.66; N9–H21 2.56, 1.15, 1.01